Computed reactions, easiest found (gas phase, electronic energies; reactants and products apart; closed-shell steps only)

# CC=C=C(Cl)N=O

| product | barrier (kJ/mol) | reaction energy (kJ/mol) | kind |
|---|---|---|---|
| O/N=C(/Cl)C1=CC1 | 215 ± 2 | 25 ± 2 |  |
| C#C/C(Cl)=N\OC | 290 ± 2 | 1 ± 2 | [1,5] shift of a group |

* * *

# N#CN1CO1.NN(O)/C=C/O

| product | barrier (kJ/mol) | reaction energy (kJ/mol) | kind |
|---|---|---|---|
| NN(O)C(C=O)N=C=NCO | 39 ± 9 | -326 ± 3 |  |
| N=[N+](O)[CH-]C(O)N=C=NCO | 62 ± 9 | -241 ± 3 |  |
| NN(O)C(C=O)/N=C/N1CO1 | 155 ± 3 | -98 ± 3 | addition |
| N=C(O/C=C/N(N)O)N1CO1 | 195 ± 3 | -96 ± 3 | addition |

* * *

# CC[C@@H](Cl)[C@@H](P)CC

| product | barrier (kJ/mol) | reaction energy (kJ/mol) | kind |
|---|---|---|---|
| CC/C=C(\P)CC.Cl | 215 ± 2 | 72 ± 2 | loss of hydrogen chloride |
| C/C=C/C(P)CC.Cl | 228 ± 2 | 71 ± 2 | loss of hydrogen chloride |
| CC/C=C\CC.PCl | 270 ± 2 | 49 ± 2 |  |
| CC.CCC(Cl)C=P | 364 ± 9 | 88 ± 2 | loss of ethane |

* * *

# CCN(S)C1(C)CO1

| product | barrier (kJ/mol) | reaction energy (kJ/mol) | kind |
|---|---|---|---|
| CCN(S)C(C)C=O | 271 ± 9 | -56 ± 2 |  |
| CC/N=C(/C)OCS | 274 ± 9 | -97 ± 2 |  |
| C=C.CC1(NS)CO1 | 334 ± 2 | 92 ± 2 | loss of ethylene |

* * *

# C[C@@H]1O[C@]2(O[C@H](Cl)S2)[C@@H]1Cl

| product | barrier (kJ/mol) | reaction energy (kJ/mol) | kind |
|---|---|---|---|
| C[C@@H]1OC(=O)[C@@H]1Cl.S=CCl | 120 ± 3 | -20 ± 3 | retro-[2+2] cycloaddition |
| C[C@@H]1OC(=S)[C@@H]1Cl.O=CCl | 153 ± 3 | -12 ± 3 | retro-[2+2] cycloaddition |
| C/C=C\Cl.O=C1OC(Cl)S1 | 219 ± 3 | -34 ± 3 | retro-[2+2] cycloaddition |

* * *

# C=CCC.C=NCCS

| product | barrier (kJ/mol) | reaction energy (kJ/mol) | kind |
|---|---|---|---|
| CCCCC/N=C/CS | 124 ± 3 | -116 ± 3 | addition |
| CCC(C)C/N=C/CS | 136 ± 3 | -122 ± 3 | addition |
| C/C=C\CCNCCS | 151 ± 3 | -81 ± 3 | addition |
| C=NCCSC(C)CC | 184 ± 3 | -99 ± 3 | addition |
| C/C=C\CN(C)CCS | 187 ± 3 | -59 ± 3 | addition |
| C=NCCSCCCC | 235 ± 3 | -91 ± 3 | addition |
| C=NCCC(CC)CS | 295 ± 9 | -96 ± 3 |  |